Isomers, calculated energies in kJ/mol (gas phase, no zero-point energy; best shapes found; machine-learned potential, ±3 kJ/mol)

CC1=C[C@]2(C)C[C@@]1(C)[C@@H](S)N2  0
C=C1C=C(C)[C@](C)([C@H](N)S)C1  5
CC1=C[C@@]2(C)C[C@@]2([C@H](N)S)C1  51
C=C1C=C(C)[C@](C)([C@H]([NH3+])[S-])C1  78

CC1=CC[Si@H]2CC(C)(C)[C@@H]12  0
CC1=C2[SiH](CC1)CC2(C)C  69
C[C@H]1CC[Si@@H]2[C@H]3C(C)(C)[C@@]132  293

COC1=C(Cl)C(=N)CC1  0
C=C(OC)C(Cl)=C=NC  161
C=C(OC)/C(Cl)=C1\CN1  205
C=C(OC)[C@]1(Cl)[C@H]2CN21  240

CCC/C(N)=C(/C)C(=O)S  0
C=C(N)/C(C)=C(/S)OCC  129
C=C(N)/C(C)=C(/[S-])[OH+]CC  267